Computed barriers and reaction energies (electronic energies, gas phase; reactants and products apart; closed-shell steps only; from a machine-learned potential)

reactant: N#C[C:3]#[C:2]CCN[CH3:1]
product: N#C[C:3]1=[CH:2]CCN[CH2:1]1
bonds: broken C1-H4; formed C1-C3, C2-H4
reaction energy: -143 ± 2 kJ/mol
barrier: 255 ± 9 kJ/mol

---

reactant: CC(=C=[N:1]C)[OH:2]
product: CC(=C=[NH+:1]C)[O-:2]
bonds: broken O2-H3; formed N1-H3
reaction energy: 21 ± 2 kJ/mol
barrier: 142 ± 2 kJ/mol

reactant: CN=[C:1]=C(C)[OH:2]
product: C/N=[CH:1]/C(C)=[O:2]
bonds: broken O2-H3; formed C1-H3
reaction energy: -113 ± 2 kJ/mol
barrier: 179 ± 2 kJ/mol

reactant: CN=[C:1]=C(O)[CH3:2]
product: C/N=[CH:1]/C(O)=[CH2:2]
bonds: broken C2-H3; formed C1-H3
reaction energy: -93 ± 2 kJ/mol
barrier: 264 ± 2 kJ/mol

---

reactant: CC(O)/[CH:1]=[CH:2]/S.N[CH:3]([Br:4])[O:5][SiH3:6]
product: C[C@@H](O)[C@H:1]([CH2:2]S)[SiH2:6][Br:4].N[CH:3]=[O:5]
bonds: broken C3-Br4, O5-Si6, Si6-H7; formed C1-Si6, C2-H7, Br4-Si6
reaction energy: -140 ± 3 kJ/mol
barrier: 137 ± 3 kJ/mol

reactant: CC(O)/C=C/S.[SiH3]O[CH:2]([NH2:1])[Br:3]
product: CC(O)/C=C/S.[BrH:3].[SiH3]O[CH:2]=[NH:1]
bonds: broken N1-H4, C2-Br3; formed Br3-H4
reaction energy: 43 ± 3 kJ/mol
barrier: 169 ± 3 kJ/mol

reactant: CC(O)/C=C/[SH:1].NC(Br)O[SiH3:2]
product: C[C@@H](O)/C=C/[S:1][SiH2:2]O[C@@H](N)Br.[H:3][H:4]
bonds: broken S1-H3, Si2-H4; formed S1-Si2, H3-H4
reaction energy: -52 ± 3 kJ/mol
barrier: 231 ± 4 kJ/mol

reactant: CC(O)/[CH:1]=[CH:2]/S.[SiH3]OC(Br)[NH2:3]
product: C[C@@H](O)[C@@H:1]([CH2:2]S)[NH:3][C@H](Br)O[SiH3]
bonds: broken N3-H4; formed C1-N3, C2-H4
reaction energy: -76 ± 3 kJ/mol
barrier: 243 ± 3 kJ/mol

---

reactant: S=C[C:2](OCCl)([F:1])[SH:3]
product: S=C[C:2](OCCl)=[S:3].[FH:1]
bonds: broken F1-C2, S3-H4; formed F1-H4
reaction energy: 9 ± 2 kJ/mol
barrier: 161 ± 2 kJ/mol

reactant: F[C:1](C=S)([SH:2])[O:3][CH2:4][Cl:5]
product: F[C:1](C=S)=[S:2].[ClH:5].[O:3]=[CH2:4]
bonds: broken C1-O3, S2-H6, C4-Cl5; formed Cl5-H6
reaction energy: 106 ± 2 kJ/mol
barrier: 162 ± 2 kJ/mol

reactant: F[C:1](C=S)([SH:2])[O:3]CCl
product: ClC[OH:3].F[C:1](C=S)=[S:2]
bonds: broken C1-O3, S2-H4; formed O3-H4
reaction energy: 44 ± 2 kJ/mol
barrier: 181 ± 2 kJ/mol

reactant: F[C:1](S)(C=[S:2])[O:3][CH2:4]Cl
product: Cl[CH:4]=[O:3].F/[C:1](S)=C\[SH:2]
bonds: broken C1-O3, C4-H5; formed S2-H5
reaction energy: 20 ± 2 kJ/mol
barrier: 185 ± 2 kJ/mol

reactant: S=[CH:3][C:2](S)(OCCl)[F:1]
product: S=[C:3]=[C:2](S)OCCl.[FH:1]
bonds: broken F1-C2, C3-H4; formed F1-H4
reaction energy: 110 ± 2 kJ/mol
barrier: 229 ± 2 kJ/mol

---

reactant: CNC(C)[NH:1][CH2:2][Cl:3]
product: CNC(C)[N:1]=[CH2:2].[ClH:3]
bonds: broken N1-H4, C2-Cl3; formed Cl3-H4
reaction energy: 81 ± 2 kJ/mol
barrier: 98 ± 2 kJ/mol

reactant: C[NH:1][CH:2](NCCl)[CH3:3]
product: C[NH2:1].ClCN[CH:2]=[CH2:3]
bonds: broken N1-C2, C3-H4; formed N1-H4
reaction energy: 85 ± 2 kJ/mol
barrier: 314 ± 2 kJ/mol

---

reactant: N/[NH+]=C(/[O-])[C:1]Cl.SN1OC[C:3]1=[CH2:2]
product: NNC(=O)[C@:1]1(Cl)[CH2:2][C@:3]12CON2S
bonds: formed C1-C2, C1-C3
reaction energy: -351 ± 4 kJ/mol
barrier: 5 ± 9 kJ/mol

---

reactant: CC(Cl)(CS)[C:2](O)([O:1]C)[OH:3]
product: CC(Cl)(CS)[C:2](O)=[O:3].C[OH:1]
bonds: broken O1-C2, O3-H4; formed O1-H4
reaction energy: 14 ± 3 kJ/mol
barrier: 163 ± 3 kJ/mol

reactant: CO[C:1](C(C)(Cl)CS)([OH:2])[OH:3]
product: CO[C:1](C(C)(Cl)CS)=[O:2].[OH2:3]
bonds: broken C1-O3, O2-H4; formed O3-H4
reaction energy: -7 ± 3 kJ/mol
barrier: 175 ± 3 kJ/mol

reactant: CO[C:1](O)([OH:2])[C:3](C)(Cl)CS
product: CO[C:1](O)=[O:2].C[CH:3](Cl)CS
bonds: broken C1-C3, O2-H4; formed C3-H4
reaction energy: -22 ± 3 kJ/mol
barrier: 322 ± 3 kJ/mol

reactant: COC(O)(O)[C:1](C)(Cl)[CH2:2][SH:3]
product: COC(O)(O)[CH:1](C)Cl.[CH2:2]=[S:3]
bonds: broken C1-C2, S3-H4; formed C1-H4
reaction energy: 120 ± 3 kJ/mol
barrier: 363 ± 3 kJ/mol

---

reactant: C=C1C(P)[C:3]1=[O:4].C[C:1]1=C([OH:2])NN1
product: C=C1[C@@H](P)[C@@:3]1([C@:1]1(C)NNC1=[O:2])[OH:4]
bonds: broken O2-H5; formed C1-C3, H5-O4
reaction energy: -230 ± 4 kJ/mol
barrier: 14 ± 4 kJ/mol